Computed barriers for different R in [R]C(C)=O with nitrone (addition) (gas phase, electronic energies; relative to separate molecules; lowest routes found; from a machine-learned potential, ±0.03 eV)

R = difluoromethyl: C=[N+](C)[O-].CC(=O)C(F)F → C=[N+]([O-])CC(C)(O)C(F)F

| R | barrier (eV) | reaction energy (eV) |
|---|---|---|
| difluoromethyl | 0.90 | -0.71 |
| formyl | 0.95 | -0.87 |
| fluoromethyl | 0.98 | -0.84 |
| H | 0.98 | -0.65 |
| chloro | 1.10 | -0.33 |
| aminomethyl | 1.15 | -0.73 |